Computed reactions, easiest found (gas phase, electronic energies; products apart, ions in contact; closed-shell steps only)

reaction, barrier, reaction energy (kcal/mol)
OCCC(Cl)Oc1ccccc1 >> Cl.OC/C=C/Oc1ccccc1  42 ± 1  21 ± 1
OCCC(Cl)Oc1ccccc1 >> C=CC(Cl)Oc1ccccc1.O  71 ± 1  15 ± 1
OCCC(Cl)Oc1ccccc1 >> C=O.CC(Cl)Oc1ccccc1  96 ± 1  19 ± 1
COc1ccc(C(Cl)CCS)cc1 >> COC1=C[C@H]2SCC[C@H](Cl)[C@@H]2C=C1  65 ± 2  13 ± 1
COc1ccc(C(Cl)CCS)cc1 >> COC1=C[C@H]2SCC[C@@H](Cl)[C@@H]2C=C1  66 ± 1  13 ± 1
COc1ccc(C(Cl)CCS)cc1 >> C=CC(Cl)c1ccc(OC)cc1.S  74 ± 1  23 ± 1
COc1ccc(C(Cl)CCS)cc1 >> COC1=C[C@H]2C(=CC1)[C@@H](Cl)C[C@@H]2S  99 ± 1  20 ± 1
CC(=O)NCCCCl >> C/C(O)=N\CCCCl  50 ± 1  14 ± 1
CC(=O)NCCCCl >> C=CCNC(C)=O.Cl  62 ± 1  21 ± 1
CC(=O)NCCCCl >> C=CCCl.CC(=N)O  62 ± 1  33 ± 1
CC(=O)NCCCCl >> CC(=N)OCCCCl  74 ± 1  16 ± 1
CC(=O)NCCCCl >> C=C([O-])[NH2+]CCCCl  76 ± 1  44 ± 1
CC(=O)NCCCCl >> C.O=C=NCCCCl  87 ± 1  16 ± 1
CS(=O)(=O)CCC(Cl)C(=O)O >> CS1(=O)=CCC(Cl)C(O)(O)O1  60 ± 1  55 ± 1
CS(=O)(=O)CCC(Cl)C(=O)O >> C=S(=O)(O)CCC(Cl)C(=O)O  64 ± 1  47 ± 1
CS(=O)(=O)CCC(Cl)C(=O)O >> CS(=O)(=O)CCC(Cl)=C(O)O  64 ± 1  22 ± 1
CS(=O)(=O)CCC(Cl)C(=O)O >> CS(=O)(O)=CCC(Cl)C(=O)O  64 ± 1  42 ± 1
CS(=O)(=O)CCC(Cl)C(=O)O >> CS(=O)(=O)CCCCl.O=C=O  80 ± 1  -8 ± 1
C#CCCC(Cl)c1ccco1 >> C#CCC/C=C1\C=CC(Cl)O1  49 ± 1  13 ± 1
C#CCCC(Cl)c1ccco1 >> Cl[C@H]1CC=C=C[C@H]2C=CO[C@@H]21  64 ± 1  16 ± 1
C#CCCC(Cl)c1ccco1 >> C=C=CCC(Cl)c1ccco1  72 ± 1  0 ± 1
C#CCCC(Cl)c1ccco1 >> C#CCCC(Cl)C=C=CC=O  95 ± 1  29 ± 1
C#CCCC(Cl)c1ccco1 >> C#CCCC(Cl)C(=O)C=C=C  95 ± 1  27 ± 1
NC(=O)CCC(Cl)c1ccc(F)cc1 >> N=C(O)CCC(Cl)c1ccc(F)cc1  47 ± 1  12 ± 1
NC(=O)CCC(Cl)c1ccc(F)cc1 >> N[C@]1(O)CC[C@]1(Cl)c1ccc(F)cc1  79 ± 1  26 ± 1
NC(=O)CCC(Cl)c1ccc(F)cc1 >> N=C1CC[C@H](Cl)[C@H]2C=CC(F)=C[C@@H]2O1  81 ± 1  43 ± 1
NC(=O)CCC(Cl)c1ccc(F)cc1 >> CCC(Cl)c1ccc(F)cc1.N=C=O  87 ± 1  17 ± 1
NC(=O)CCC(Cl)c1ccc(F)cc1 >> O=C1CC[C@H](Cl)[C@@H]2C=CC(F)=C[C@H]2N1  87 ± 1  24 ± 1
NC(=O)CCC(Cl)c1ccc(F)cc1 >> O=C1CC[C@H](Cl)[C@H]2C=CC(F)=C[C@@H]2N1  89 ± 1  25 ± 1
FCC(Cl)CCOC(F)(F)F >> Cl.FC/C=C/COC(F)(F)F  64 ± 1  21 ± 1
FCC(Cl)CCOC(F)(F)F >> Cl.FC/C=C\COC(F)(F)F  64 ± 1  24 ± 1
FCC(Cl)CCOC(F)(F)F >> Cl.F/C=C/CCOC(F)(F)F  65 ± 1  20 ± 1
FCC(Cl)CCOC(F)(F)F >> C=C(Cl)CCOC(F)(F)F.F  69 ± 1  13 ± 1
C=C(C)C(Cl)CC >> C=C(C)/C=C/C.Cl  51 ± 1  15 ± 1
C=C(C)C(Cl)CC >> CC/C=C(/C)CCl  52 ± 1  2 ± 1
C=C(C)C(Cl)CC >> C=C.CC(C)=CCl  61 ± 1  27 ± 1
C=C(C)C(Cl)CC >> C=C(C)CC(C)Cl  69 ± 1  0 ± 1
C=C(C)C(Cl)CC >> CC1(C)CCC1Cl  98 ± 1  2 ± 1
CC#CCCC(Cl)S(C)(=O)=O >> C=C(Cl)S(C)(=O)=O.C=C=CC  60 ± 1  31 ± 1
CC#CCCC(Cl)S(C)(=O)=O >> C=S(=O)(O)C(Cl)CCC#CC  65 ± 1  48 ± 1
CC#CCCC(Cl)S(C)(=O)=O >> CC#CCCC(Cl)=S(C)(=O)O  67 ± 1  48 ± 1
CC#CCCC(Cl)S(C)(=O)=O >> C=CC#CC.CS(=O)(O)=CCl  87 ± 1  73 ± 1
CC#CCCC(Cl)S(C)(=O)=O >> CC(O)=C=CCC(Cl)S(C)=O  105 ± 1  14 ± 1
CC#CCCC(Cl)S(C)(=O)=O >> C=S1(=O)OC(C)=CCCC1Cl  107 ± 1  27 ± 1
CN(C)CCCCl >> C[N+]1(C)CCC1.[Cl-]  60 ± 1  23 ± 1
CN(C)CCCCl >> C=CCN(C)C.Cl  60 ± 1  19 ± 1
CN(C)CCCCl >> C=CC[NH+](C)C.[Cl-]  61 ± 1  5 ± 1
CN(C)CCCCl >> C=CCl.[CH2-][NH+](C)C  82 ± 1  95 ± 1
NCCC[C@H](Cl)[C@H]1CO1 >> Cl.NCC/C=C/C1CO1  59 ± 1  20 ± 1
NCCC[C@H](Cl)[C@H]1CO1 >> NCCCC(Cl)CC=O  62 ± 2  -21 ± 1
NCCC[C@H](Cl)[C@H]1CO1 >> NCCC/C(Cl)=C/CO  68 ± 1  -12 ± 1
NCCC[C@H](Cl)[C@H]1CO1 >> Cl.NCCC/C=C1/CO1  69 ± 1  27 ± 1
CCC(Cl)NC(C)=O >> CC/C=N/C(C)=O.Cl  32 ± 1  24 ± 1
CCC(Cl)NC(C)=O >> C/C=C\Cl.CC(=N)O  67 ± 1  32 ± 1
CCC(Cl)NC(C)=O >> C=C(O)NC(Cl)CC  68 ± 1  23 ± 1
CCC(Cl)NC(C)=O >> CCC(Cl)OC(C)=N  77 ± 1  16 ± 1
CCC(Cl)NC(C)=O >> C[C@]1(O)CC[C@H](Cl)N1  86 ± 1  9 ± 1
CCC(Cl)NC(C)=O >> C.CCC(Cl)N=C=O  86 ± 1  17 ± 1
CCC(Cl)NC(C)=O >> C.O=C1CCC(Cl)N1  113 ± 1  3 ± 1